Computed reactions, easiest found (gas phase, electronic energies; from a machine-learned potential)

**N=C=CC1=C(O)OCC1**

| product | barrier (kcal/mol) | reaction energy (kcal/mol) | kind |
|---|---|---|---|
| N=C/C=C1/CCOC1=O | 27.4 ± 0.7 | -29.5 ± 0.6 | [1,5] hydrogen shift |
| N#C/C=C1/CCOC1O | 43.8 ± 0.6 | -21.5 ± 0.6 | [1,5] hydrogen shift |
| N=C=CC1(C(=O)O)CC1 | 45.6 ± 2.1 | -10.4 ± 0.6 | [1,3] shift of a group |

**C=C/N=C\C(C)=C(C)C**

| product | barrier (kcal/mol) | reaction energy (kcal/mol) | kind |
|---|---|---|---|
| CC1=CN=CCC1(C)C | 31.6 ± 0.6 | -22.5 ± 0.6 | ring closure (ring of 6) |
| C=C=N[C@@H]1[C@@H](C)C1(C)C | 67.0 ± 2.1 | 12.8 ± 0.6 |  |
| C=CN[C]C(C)=C(C)C | 84.8 ± 0.6 | 34.7 ± 0.6 | [1,2] hydrogen shift |